Loss of methanol, calculated barrier and reaction energy (electronic energies, gas phase; products apart; closed-shell steps only; ±0.6 kcal/mol)

barrier, reaction energy in kcal/mol
CCN(N)OC>>C/C=N/N.CO  45.5  -17.5
COC(O)(CCl)C(C)C>>CC(C)/C(O)=C/Cl.CO  63.4  18.3
CC#CP(N)CN(C)OC>>CC#CP(N)/C=N/C.CO  56.0  -19.0
CC[C@]1(OC)N[C@H]1C>>C/C=C1/NC1C.CO  76.4  28.5
CC#CP(N)CN(C)OC>>CC#CP(N)/C=N\C.CO  58.3  -14.6
CO[C@](C)(O)[C@H](C)CSN=N>>C=C(O)C(C)CSN=N.CO  68.2  21.7
C/C=C\SC(=N)OC>>C/C=C\SC#N.CO  66.0  17.4
CCC(O)N(C)S>>CC/C=N/S.CO  89.3  19.6
CCN(N)OC>>CCN=N.CO  37.0  -12.5
NCC(N)(CS)C(=O)CO>>CO.NCC1(N)CSC1=O  73.2  12.5
COP(C)C(C)O>>C/P=C(/C)O.CO  69.5  29.1
CON1C[C@H]2C[C@@H]1N=C2C>>CC1=NC2=NCC1C2.CO  89.8  49.0